Computed reactions and their energies (electronic energies, gas phase; relative to separate molecules; products apart, ions in contact; closed-shell steps only)

**C[C@@H]1C[C@@](S)(Cl)O1**

| product | reaction energy (kcal/mol) |
|---|---|
| CC1CC(=S)O1.Cl | 1.0 ± 0.5 |
| CC(O)CC(=S)Cl | -10.6 ± 0.5 |
| CC(Cl)CC(=O)S | -27.1 ± 0.5 |
| C=CC.O=C(S)Cl | -1.4 ± 0.5 |

**N#C[C@@]1(N)C[C@H]1OF**

| product | reaction energy (kcal/mol) |
|---|---|
| N#CC(=[NH2+])CC=O.[F-] | 1.8 ± 2.1 |

**C=C([SiH3])C(C)SCC**

| product | reaction energy (kcal/mol) |
|---|---|
| C/C=C(\C)[SiH3].CC=S | 21.8 ± 0.6 |
| C=C=CC.CCS[SiH3] | 21.5 ± 0.6 |
| C=C.C=C([SiH3])C(C)S | 27.1 ± 0.6 |
| C[C@@H]1C[C@@H]([SiH3])[C@@H](C)S1 | -17.6 ± 0.6 |
| C[C@@H]1SCCC[C@H]1[SiH3] | -17.6 ± 0.6 |
| C[C@@H]1S[C@@H](C)C1(C)[SiH3] | -2.5 ± 0.6 |

**C=C(OC)SS.O=C1CCCO1**

| product | reaction energy (kcal/mol) |
|---|---|
| C=C(OC)SSC1(O)CCCO1 | -0.6 ± 0.8 |
| COC(C)(OC1=CCCO1)SS | 6.7 ± 0.8 |
| COC1(CC(=O)SS)CCCO1 | -17.4 ± 0.8 |

**CC1=N[C@@H](C)[C@H](SC#N)S1**

| product | reaction energy (kcal/mol) |
|---|---|
| Cc1csc(C)n1.N=C=S | -1.2 ± 0.7 |
| C=C=N[C@@H](C)[C@@H](S)SC#N | 35.8 ± 0.7 |
| CC(=S)N(C#N)C(C)C=S | 24.9 ± 0.7 |
| C=C1N[C@@H](C)[C@H](SC#N)S1 | 12.8 ± 0.7 |
| CC(=S)/N=C(/C)CSC#N | 16.5 ± 0.7 |

**O=C1CCCC1=C=S**

| product | reaction energy (kcal/mol) |
|---|---|
| OC1=CCCC1=C=S | 13.7 ± 0.6 |
| O=C=CCCC=C=S | 27.6 ± 0.6 |
| O=CCCC=C=C=S | 34.8 ± 0.6 |